Lowest calculated barriers found (gas phase, electronic energies; reactants and products apart; from a machine-learned potential, ±0.6 kcal/mol)

reaction, barrier, reaction energy (kcal/mol)
C/C(S)=C/C(Cl)N(N)S -> CC(=S)/C=C/N(N)S.Cl | 8.2 | 11.6
C/C(S)=C/C(Cl)N(N)S -> CC(S)/C=C/Cl.N=NS | 49.7 | 19.4
C/C(S)=C/C(Cl)N(N)S -> CC(=S)CC(Cl)N(N)S | 55.7 | -1.2
C/N=C(\F)CN.NNC1OCO1 -> C/N=C(/CN)N(N)C1OCO1.F | 36.6 | 4.6
COC(C)(O)CSS -> CC(=O)CSS.CO | 46.7 | 12.2
COC(C)(O)CSS -> CO/C(C)=C/SS.O | 64.0 | 16.1
COC(C)(O)CSS -> CO/C(C)=C\SS.O | 64.7 | 20.4
COC(C)(O)CSS -> C=C(O)CSS.CO | 67.0 | 23.3
COC(C)(O)CSS -> C=C(CSS)OC.O | 67.6 | 18.5
COC(C)(O)CSS -> C.COC(=O)CSS | 79.9 | -2.8
COC(C)(O)CSS -> COC(C)=O.CSS | 81.0 | -2.0